Loss of methane: 8 computed examples (gas phase, electronic energies; products apart; closed-shell steps only; from a machine-learned potential)

(reaction energy, barrier; kcal/mol)
CCC[Si](C)(O)C(N)=O>>C.CCC[Si](=O)C(N)=O  +40 ± 1  66 ± 1
CSC#CC(C)N>>C.CC(N)=C=C=S  -1 ± 1  81 ± 1
C=CC(C=C)=NOC>>C.C=C=C(C=C)N=O  +39 ± 1  84 ± 2
C[C@](N)(O)[C@H]1C=NCC1>>C.NC(=O)C1C=NCC1  -3 ± 1  79 ± 1
C=NC(C)(N)CCSCCl>>C.C=NC(=N)CCSCCl  +13 ± 1  104 ± 1
C=N[C@H](C)[C@@](C)(CC)C(=C)C>>C.C#C[C@](C)(CC)[C@@H](C)N=C  +31 ± 1  120 ± 1
CC(=N)C1=CCCO1>>C.N#CC1=CCCO1  +11 ± 1  107 ± 1
CC1=CNC(C)=NC1(C)O>>C.Cc1nc(=O)c(C)c[nH]1  -4 ± 1  77 ± 1